Computed reactions, easiest found (gas phase, no zero-point energy; ±0.7 kcal/mol)

**COC(C=N)C(=S)C#CN**

| product | reaction energy (kcal/mol) | barrier (kcal/mol) |
|---|---|---|
| COC1C=[NH+]C(N)=C=C1[S-] | 19.5 | 28.4 |
| COC(C=N)C(S)=C=C=N | 3.9 | 39.9 |
| CO/C(=C/N)C(=S)C#CN | -9.7 | 59.6 |
| COC(C=N)C1=C(C=N)S1 | 13.2 | 74.9 |